Computed reactions, easiest found (gas phase, no zero-point energy; closed-shell steps only; ±3 kJ/mol)

CP1C[C@](N)(OO)[C@H](N)O1
* CP(O)CC(N)(C=N)OO, barrier 240 kJ/mol   reaction energy +45 kJ/mol